Calculated barriers for different R in [R]C(=C)CC[O-] ([1,5] hydrogen shift) (electronic energies, gas phase; lowest routes found; machine-learned potential, ±0.5 kcal/mol)

R = allyl: C=CCC(=C)CC[O-] → [CH-]=C(CC=C)CCO

| R | barrier relative to R = H (kcal/mol) | reaction energy (kcal/mol) |
|---|---|---|
| formyl | -9 | 5 |
| cyano | -9 | 6 |
| carboxy | -9 | 6 |
| trifluoromethyl | -8 | 8 |
| methoxycarbonyl | -8 | 7 |
| mercapto | -7 | 8 |
| fluoro | -7 | 9 |
| ethynyl | -6 | 9 |
| propynyl | -6 | 10 |
| silyl | -6 | 10 |
| phenoxy | -4 | 11 |
| vinyl | -4 | 12 |
| isopropenyl | -4 | 12 |
| methylsulfonyl | -4 | 10 |
| dimethylphosphino | -3 | 12 |
| methoxymethyl | -3 | 13 |
| 2-thienyl | -3 | 13 |
| tert-butyl | -3 | 15 |
| 4-fluorophenyl | -3 | 14 |
| methylsulfinyl | -3 | 11 |
| methylthio | -2 | 13 |
| phenyl | -2 | 14 |
| 4-pyridyl | -2 | 13 |
| 4-aminophenyl | -2 | 14 |
| hydroxy | -1 | 15 |
| acetamido | 0 | 14 |
| H | 0 | 16 |
| acetyl | 0 | 15 |
| 4-methylphenyl | 0 | 16 |
| chloromethyl | 0 | 15 |
| difluoromethyl | 0 | 16 |
| 4-chlorophenyl | 0 | 15 |
| cyclopropyl | 0 | 17 |
| fluoromethyl | 1 | 17 |
| 4-methoxyphenyl | 1 | 16 |
| isopropyl | 1 | 18 |
| methyl | 1 | 18 |
| ethyl | 1 | 18 |
| cyclobutyl | 1 | 18 |
| allyl | 1 | 18 |
| oxiranyl | 1 | 18 |
| carboxymethyl | 1 | 18 |
| propargyl | 2 | 19 |
| cyanomethyl | 3 | 19 |
| aminomethyl | 6 | 23 |
| amino | 11 | 28 |
(R = H: 18 kcal/mol)